Calculated reactions, lowest barriers found (gas phase, electronic energies; products apart; closed-shell steps only; ±3 kJ/mol)

{"reactant": "C=C=C1C(F)C=CN1C", "reactions_kj_mol": [{"product": "C=C(F)c1cccn1C", "barrier": 154, "reaction_energy": -154, "type": "[1,3] shift of a group"}, {"product": "C=Cc1c(F)ccn1C", "barrier": 301, "reaction_energy": -137, "type": "[1,3] hydrogen shift"}, {"product": "C#C[C-]1C(F)CC=[N+]1C", "barrier": 371, "reaction_energy": 86, "type": "[1,5] hydrogen shift"}]}

{"reactant": "C#CC1(C(C)(N)SC)CC1", "reactions_kj_mol": [{"product": "C=C=C1CC1.CSC(C)=N", "barrier": 257, "reaction_energy": 97}, {"product": "C#CC1(C(=C)SC)CC1.N", "barrier": 323, "reaction_energy": 72, "type": "loss of ammonia"}, {"product": "C#CC1CC1.CSC(C)=N", "barrier": 349, "reaction_energy": 60}]}

{"reactant": "CC(=O)NC(=O)O", "reactions_kj_mol": [{"product": "C/C(O)=N\\C(=O)O", "barrier": 183, "reaction_energy": 57, "type": "[1,3] hydrogen shift"}, {"product": "CC(N)=O.O=C=O", "barrier": 221, "reaction_energy": -10, "type": "loss of carbon dioxide"}, {"product": "C=C=O.N=C(O)O", "barrier": 227, "reaction_energy": 219, "type": "loss of ketene"}, {"product": "CC(=O)N=C=O.O", "barrier": 254, "reaction_energy": 107, "type": "loss of water"}, {"product": "C=C(O)NC(=O)O", "barrier": 297, "reaction_energy": 77, "type": "[1,3] hydrogen shift"}]}